Lowest calculated barriers found (electronic energies, gas phase; products apart; from a machine-learned potential, ±0.02 eV)

**C=C(C)CCC(C)=N**

| product | reaction energy (eV) | barrier (eV) | kind |
|---|---|---|---|
| C=C1CCC(C)(N)C1 | -0.37 | 2.30 |  |
| C=C1CCC(C)(C)N1 | -0.48 | 2.39 |  |
| C=C(C)CCC(=C)N | 0.15 | 2.91 | [1,3] hydrogen shift |
| CC1=NC(C)(C)CC1 | -0.85 | 3.06 |  |
| CC1=NCC(C)CC1 | -0.67 | 4.12 |  |
| C=C(C)CC.CC#N | 0.20 | 4.33 |  |